Calculated relative energies of isomers, kcal/mol (electronic energies, gas phase; best shapes found; machine-learned potential, ±0.6 kcal/mol)

CCC(Cl)(C=O)CC  0
C=C(OC)C(Cl)CC  16
C=C(CC)C(Cl)OC  19
CC/C(=C/Cl)COC  23

C=C(CCC)OC=O  0
CC/C=C1/COCO1  14
CC/C=C(/C=O)OC  17
C/C=C\C(=O)COC  18

COC(=N)CC(C)O  0
CO[C@]1(N)C[C@@H](C)O1  14
CO/C(N)=C/C(C)O  16

CO/C=C/C(C)=C=O  0
COC1C=C(C)C1=O  1
COC1=CC(C)=C1O  47

C/C=C/C[N+](C)(C)CC  0
C=CCC[N+](C)(C)CC  5
CC[N+](C)(C)CC1CC1  9

CC1C/C(=C\CCl)N1  0
CC(N)CC#CCCl  10
C=C=C(Cl)CC(C)N  10

CC(O)C(=O)SCBr  0
CC(O)C(=S)OCBr  12
C/C(O)=C(\O)SCBr  13
C[C@H]1O[C@@]1(O)SCBr  27
[CH2-][S+](Br)C(=O)C(C)O  28

C[C@H]1CCS[C@@]1(C)S  0
C[C@H]1CCS[C@]1(C)S  1
CCCCSC(C)=S  8
CC(=S)C(C)CCS  15
C/C(S)=C(/C)CCS  17

CC[N+](C)(C)CC(N)=O  0
CC[N+](C)(C)CC(=N)O  14
CCOC(=[NH2+])CN(C)C  15
CCN(C)CC(=[NH2+])OC  19
CC[N+](C)(C)/C=C(/N)O  20
CC[N+](C)(C)C(=O)CN  20
CC[NH2+]C(=O)CN(C)C  23
CCN(C)CC(=O)[NH2+]C  25

C[C@](F)(CO)[Si@@]1(N)CS1  0
C[C@]1(F)CO[C@H](S)[Si@H]1N  17
C[C@](F)(CO)[Si@H](N)C=S  23
CC(F)(CO)/[Si](N)=C\S  40